Easiest calculated reactions found for COCCC(=O)O, by partner (electronic energies, gas phase; relative to separate molecules; machine-learned potential, ±0.6 kcal/mol)

| partner | products | barrier (kcal/mol) | reaction energy (kcal/mol) |
|---|---|---|---|
| dimethylborane | COCCC(O)OB(C)C | 6 | -37 |
| formonitrile oxide | COCCC(=O)O/C=N\O | 10 | -24 |
| boron trifluoride | COCCC(O)(F)OB(F)F | 19 | +6 |
| hydrogen chloride | COCCC(O)(O)Cl | 26 | +7 |
| methyl azide | COCCC1(O)ON=NN1C | 32 | +15 |
| 1-methoxybutadiene | COCC[C@]1(O)CC=C[C@@H](OC)O1 | 34 | -12 |
| phenol | COCCC(O)(O)C1C=CC=CC1=O | 36 | +18 |
| isoprene | C=CC(=C)CC(O)(O)CCOC | 43 | +1 |
| water | COCCC(O)(O)O | 45 | +1 |
| 2-methoxybutadiene | C=C=C(CC(O)(O)CCOC)OC | 51 | +16 |